Lowest calculated barriers found (gas phase, electronic energies; closed-shell steps only; machine-learned potential, ±3 kJ/mol)

reactant: S[C@H]1CCC2=NCN[C@H]21
product: C=N[C@@H]1CC[C@H](S)C1=N
reaction energy: 36 kJ/mol
barrier: 264 kJ/mol

reactant: S[C@H]1CCC2=NCN[C@H]21
product: [CH2-][N+]#CCCC(S)C=N
reaction energy: 227 kJ/mol
barrier: 272 kJ/mol

reactant: S[C@H]1CCC2=NCN[C@H]21
product: S=CCCC1=NCNC1
reaction energy: 49 kJ/mol
barrier: 294 kJ/mol

reactant: S[C@H]1CCC2=NCN[C@H]21
product: C=N[C@@H]1C(=N)CC[C@@H]1S
reaction energy: 36 kJ/mol
barrier: 361 kJ/mol